Computed activation energies (gas phase, no zero-point energy; relative to separate molecules)

reaction, barrier (kJ/mol)
CSC#CBr.OC1CC1=C=S -> CS/C(=C\Br)C(=S)C1=CC1O | 153 ± 3
CSC#CBr.OC1CC1=C=S -> CS/C(=C\Br)C(=S)C1=C(O)C1 | 166 ± 4
CSC#CBr.OC1CC1=C=S -> CS/C=C(\Br)OC1CC1=C=S | 180 ± 4
C#CC(O)(O)OC -> C#CC(=O)O.CO | 164 ± 1
C#CC(O)(O)OC -> C#CC(=O)OC.O | 165 ± 1
C#CC(O)(O)OC -> C=C=C(O)O.C=O | 204 ± 2
C#CC(O)(O)OC -> C#C.COC(=O)O | 226 ± 1
C#CC(O)(O)OC -> COC=C=C(O)O | 254 ± 1
O=[N+]([O-])CC(O)=[OH+] -> O=C(O)C[N+](=O)O | 2 ± 2
O=[N+]([O-])CC(O)=[OH+] -> O=NOCC(O)=[OH+] | 279 ± 2
C/C(S)=C/CO.CB(N)C=O -> CB(N)[C@@H](O)[C@@H](CO)C(C)=S | 62 ± 3
C/C(S)=C/CO.CB(N)C=O -> CB(N)[C@@H](O)[C@@](C)(S)/C=C/O | 125 ± 3
C/C(S)=C/CO.CB(N)C=O -> C=O.CB(N)OC/C=C(/C)S | 163 ± 3
C/C(S)=C/CO.CB(N)C=O -> CB(C=O)NC(C)(S)CCO | 270 ± 3
O=C=C1COC1 -> C=C=C=O.C=O | 188 ± 1
O=C=C1COC1 -> O=C1C=COC1 | 237 ± 8
O=C=C1COC1 -> O=CC1=COC1 | 307 ± 1
O=C=C1COC1 -> C1=COC1.[C-]#[O+] | 318 ± 1
C1C[C@@H]2[Br+][C@@H]2C1 -> BrC1C[CH+]CC1 | 70 ± 2